Partners for COC(=O)C#N: lowest computed barriers found (electronic energies, gas phase; relative to the pair in contact; products in contact; from a machine-learned potential, ±2 kJ/mol)

barrier and reaction energy in kJ/mol
methoxymethyl cation → COC[N+]#CC(=O)OC   1   -8
methanethiolate → CSC.N#CC(=O)[O-]   27   -164
chloride → CCl.N#CC(=O)[O-]   52   -34
borohydride → B.C.N#CC(=O)[O-]   62   -84
nitronium → COC(=O)C#[N+][O-].N#[O+]   197   49